Calculated reactions, lowest barriers found (electronic energies, gas phase; products apart; closed-shell steps only; from a machine-learned potential)

product, reaction energy, barrier (kcal/mol)

CCC(=S)C(=C=O)CSN
CCC1(S)NSCC1=C=O	+2.3 ± 0.7	34.8 ± 0.8
CC/C(S)=C1/CSNC1=O	-18.9 ± 0.7	42.3 ± 0.7
CC/C(S)=C1\C(=O)C1SN	+32.9 ± 0.7	47.6 ± 0.7
CCC1=C(C=O)CS(=N)S1	+8.4 ± 0.7	49.6 ± 0.7
CCC([S-])C(=C=O)C[S+]=N	+50.8 ± 2.1	57.6 ± 2.1
CCC1=C(C=O)C(SN)S1	+5.3 ± 0.7	60.5 ± 0.7
CC1C(=O)C(CSN)=C1S	+2.9 ± 0.7	72.9 ± 0.7

CO[C@@H](CCO)[C@@H](C)N
C=O.CO[C@@H](C)[C@@H](C)N	+19.6 ± 0.6	74.2 ± 0.6
C=CC(CCO)OC.N	+16.3 ± 0.6	78.8 ± 0.6
CC[C@@H](N)[C@@H](O)CCO	-9.6 ± 0.6	114.9 ± 2.1

C/C=C(Cl)/C(C)=N\C
C=N/C(C)=C(/Cl)CC	+1.4 ± 0.6	36.9 ± 0.6
CC1=C(Cl)C(C)N1C	+12.6 ± 0.6	51.4 ± 0.6
C=C(NC)/C(Cl)=C/C	+1.3 ± 0.6	64.4 ± 0.6
C=NC(C)=C=CC.Cl	+31.9 ± 0.6	65.5 ± 0.6